Addition: 15 computed examples (electronic energies, gas phase; relative to separate molecules; closed-shell steps only)

barrier, reaction energy in kcal/mol
CN=C1CPC1.NC1N=N1>>CN=C1CP(N2NC2N)C1  37.2 ± 2.1  -23.8 ± 0.7
COc1ccc(/C=C\CCl)cc1.O>>COc1ccc(CC(O)CCl)cc1  60.0 ± 0.9  -13.7 ± 0.9
NCC1CC1=O.OCC=S>>NC[C@H]1C=C1O[C@@H](S)CO  35.9 ± 0.7  3.9 ± 0.7
CO/C=C\CCl.NO>>COC(CCCl)NO  50.7 ± 0.6  -23.5 ± 0.6
C#[N+][O-].CS(=O)(=O)/C=C/CCl>>CS(=O)(O)=CC(C#[N+][O-])CCl  38.8 ± 0.8  16.3 ± 0.8
Cc1ccc(/C=C/CCl)cc1.[SiH4]>>CC1=CC/C(=C\C([SiH3])CCl)C=C1  42.8 ± 0.9  0.8 ± 0.8
C=CC=C.C=CCCl>>C=C=CCC(C)CCl  44.8 ± 0.6  -13.0 ± 0.6
ClC/C=C/c1ccco1.[SiH4]>>[SiH3]C(CCCl)c1ccco1  58.6 ± 0.8  -27.6 ± 0.7
C=CCCl.CC(=O)O>>CC(=O)OCCCCl  36.2 ± 0.6  -16.8 ± 0.6
C=C(C)/C=C/CCl.F>>CC(/C=C/CCl)CF  53.6 ± 0.6  -6.9 ± 0.6
N#CC/C=C/CCl.O=CO>>N#CCC(/C=C/Cl)C(O)O  42.5 ± 0.7  -0.4 ± 0.7
N#CC/C=C/CCl.O=CO>>N#CCCC(CCl)OC=O  36.0 ± 0.7  -16.0 ± 0.7
C=C(F)NN.CCN/N=C/O>>CCNN(C=O)CC(F)NN  50.4 ± 0.8  -27.7 ± 0.8
Br.ClC/C=C\Cc1ccccc1>>ClC/C=C\CC1=CC(Br)CC=C1  41.8 ± 0.9  11.3 ± 0.9
C=C1NC1(C)C.CCC(=S)BO>>CCC(=S)BOCC1NC1(C)C  67.1 ± 0.8  -17.8 ± 0.8